Easiest reactions found, calculated (gas phase, no zero-point energy; products apart; closed-shell steps only; from a machine-learned potential, ±2 kJ/mol)

CCC(CC)=[NH+][B-]1(C)CC(=O)C1

| product | barrier (kJ/mol) | reaction energy (kJ/mol) | kind |
|---|---|---|---|
| C=C=O.CCC(CC)=NB(C)C | 297 | 24 | loss of ketene |
| CCC(CC)=N[B-](C)(C)CC#[O+] | 308 | 99 |  |

CC(C)=C(F)C(C)N

| product | barrier (kJ/mol) | reaction energy (kJ/mol) | kind |
|---|---|---|---|
| C=C(C)/C(F)=C/C.N | 254 | 51 | loss of ammonia |
| C=CC(F)=C(C)C.N | 306 | 56 | loss of ammonia |
| CC(C)[C@]1(F)N[C@H]1C | 344 | 33 |  |
| CC(C)=CF.CC=N | 427 | 86 |  |